[1,3] hydrogen shift, calculated (gas phase, no zero-point energy; closed-shell steps only; machine-learned potential, ±3 kJ/mol)

(barrier, reaction energy; kJ/mol)
C=C[C@@H](O)[C@@](S)(C=C)NC | C=C[C@@H](O)[C@@]([S-])(C=C)[NH2+]C | 110 | 42
CO[C@@H]1N=C(O)C(=O)C[C@H]1O | CO[C@@H]1NC(=O)C(=O)C[C@H]1O | 161 | -21
CC(=O)NC(F)F | C/C(O)=N\C(F)F | 190 | 48
CNCC(=O)NC(C)=O | CNC/C(O)=N\C(C)=O | 194 | 59
CC1C=NOCC1=O | CC1=C(O)CON=C1 | 301 | 20
O=C1CC(Cl)=C(Br)C1Cl | OC1=C(Cl)C(Br)=C(Cl)C1 | 326 | 27